Calculated reactions and barriers (electronic energies, gas phase; products apart; closed-shell steps only; from a machine-learned potential)

Fc1c([S-])s[cH:1][n+]1C1=C[CH2:2]1>>FC1=C([S-])S[CH2:1][N+]1=C1C=[CH:2]1
broken C2–H3; formed C1–H3
ΔE 84 ± 4 kJ/mol, activation energy 316 ± 9 kJ/mol

CCO/C(=C(\C)N)[C:1]([CH3:2])=[NH:3]>>CCO/C(=C(\C)N)[C:1]#[N:3].[CH4:2]
broken C1–C2, N3–H4; formed C2–H4
ΔE 36 ± 3 kJ/mol, activation energy 427 ± 3 kJ/mol